Computed reactions, easiest found (gas phase, electronic energies; relative to the pair in contact; products in contact; ±0.9 kcal/mol)

CC#[O+].N=C=NCCC(=O)O

| product | barrier (kcal/mol) | reaction energy (kcal/mol) | kind |
|---|---|---|---|
| CC(=O)O.N=C=NCCC#[O+] | 6.9 | -0.4 | substitution at oxygen |

---

CC(=O)[O-].CP(C)C1=CC(=O)NC1=O

| product | barrier (kcal/mol) | reaction energy (kcal/mol) | kind |
|---|---|---|---|
| CC(=O)OC1C(=O)NC([O-])=C1P(C)C | 10.3 | 3.2 | addition |
| CC(=O)OC1(P(C)C)C=C([O-])NC1=O | 17.5 | 12.7 | addition |
| CC(=O)OC(=O)/C=C(\C(=N)[O-])P(C)C | 31.6 | 23.1 |  |

---

N=C=NCB(O)O.[Br-]

| product | barrier (kcal/mol) | reaction energy (kcal/mol) | kind |
|---|---|---|---|
| N#C[NH-].OB(O)CBr | 38.3 | 24.0 | substitution at carbon |
| N=C=N[B-](O)(O)CBr | 44.0 | 23.5 |  |

---

O=C1C=C(B(O)O)C(=O)N1.O=[N+]=O

| product | barrier (kcal/mol) | reaction energy (kcal/mol) | kind |
|---|---|---|---|
| O=NO[NH+]1C(=O)C=C(B(O)O)C1=O | 32.8 | 17.3 | addition |

---

CS(=O)(=O)C1=CC(=O)NC1=O.[Br-]

| product | barrier (kcal/mol) | reaction energy (kcal/mol) | kind |
|---|---|---|---|
| CBr.O=C1C=C(S(=O)[O-])C(=O)N1 | 37.7 | 22.1 | substitution at carbon |

---

O=C1C=C(Cl)C(=O)N1.[Br-]

| product | barrier (kcal/mol) | reaction energy (kcal/mol) | kind |
|---|---|---|---|
| O=C1C=C(Br)C(=O)N1.[Cl-] | 17.1 | 7.2 | substitution at carbon |